Calculated start, saddle point and product (gas phase, no zero-point energy; machine-learned potential, ±3 kJ/mol)

C=C(/C=N/OC)C(C)O → C=CC(=C)/C=N/OC.O (loss of water)

Reactant (Å):
C -1.000 -0.169 -1.402
C -0.312 0.385 -0.397
C 0.356 -0.423 0.635
N 0.611 -1.659 0.432
O 1.232 -2.219 1.544
C 1.546 -3.570 1.248
C -0.167 1.877 -0.194
C -0.760 2.731 -1.294
O -0.701 2.238 1.082
H -1.094 -1.243 -1.472
H -1.463 0.433 -2.169
H 0.641 0.052 1.569
H 2.047 -3.954 2.132
H 2.208 -3.632 0.387
H 0.639 -4.142 1.055
H 0.898 2.103 -0.106
H -0.294 2.515 -2.254
H -1.834 2.561 -1.385
H -0.598 3.781 -1.056
H -1.634 2.013 1.076

Transition state (Å), 300 kJ/mol above it:
C -1.493 -0.257 -0.790
C -0.521 0.338 -0.086
C 0.439 -0.425 0.723
N 0.781 -1.601 0.356
O 1.673 -2.160 1.261
C 2.117 -3.404 0.739
C -0.294 1.801 -0.100
C -0.277 2.528 -1.322
O -1.933 2.594 0.421
H -1.614 -1.329 -0.756
H -2.176 0.323 -1.395
H 0.876 0.023 1.612
H 2.813 -3.797 1.474
H 2.622 -3.261 -0.216
H 1.279 -4.088 0.613
H 0.229 2.196 0.760
H -0.337 1.958 -2.237
H -1.512 2.839 -0.752
H 0.317 3.430 -1.355
H -2.668 1.971 0.481

Product (Å), at +46 kJ/mol:
C -1.108 -0.264 -1.115
C -0.147 0.311 -0.375
C 0.728 -0.477 0.505
N 0.939 -1.717 0.279
O 1.759 -2.260 1.260
C 2.048 -3.605 0.914
C 0.085 1.766 -0.351
C -0.158 2.599 -1.368
O -2.852 3.056 0.686
H -1.247 -1.334 -1.096
H -1.761 0.331 -1.737
H 1.209 0.009 1.352
H 2.643 -3.995 1.734
H 2.615 -3.652 -0.015
H 1.129 -4.181 0.812
H 0.497 2.168 0.569
H -0.521 2.239 -2.320
H -2.108 2.708 0.186
H 0.018 3.660 -1.269
H -3.448 2.312 0.779

Bond lengths, start to saddle to product (Å; atoms in order): C7-O9 1.43, 1.89, 3.37; C8-H18 1.09, 1.40, 2.50; O9-H18 2.73, 1.27, 0.96


N#COC(=O)C1CCO1 → N=C=O.O=C=C1CCO1 (loss of isocyanic acid)

Reactant (Å):
N -1.145 -0.216 -2.868
C -0.148 0.232 -2.481
O 0.966 0.754 -2.070
C 1.377 0.488 -0.717
O 2.352 1.028 -0.341
C 0.460 -0.454 0.018
C -0.871 0.166 0.491
C -0.315 -0.104 1.896
O 0.899 -0.679 1.347
H 0.365 -1.378 -0.559
H -1.747 -0.404 0.205
H -1.014 1.213 0.236
H -0.860 -0.836 2.486
H -0.095 0.776 2.496

Transition state (Å), 190 kJ/mol above it:
N -0.078 -1.520 -2.220
C 1.064 -1.188 -2.379
O 2.177 -0.734 -2.373
C 1.120 1.051 -0.430
O 1.852 1.825 -0.804
C 0.161 0.084 -0.021
C -1.155 0.614 0.585
C -0.616 -0.014 1.880
O 0.542 -0.569 1.188
H -0.005 -0.658 -0.985
H -2.009 0.108 0.149
H -1.308 1.688 0.592
H -1.215 -0.805 2.320
H -0.304 0.702 2.639

Product (Å), at +53 kJ/mol:
N 0.148 -1.343 -1.687
C 0.557 -1.786 -2.738
O 0.814 -2.283 -3.758
C 1.430 1.573 -0.012
O 2.228 2.174 -0.626
C 0.509 0.868 0.607
C -0.996 0.819 0.635
C -0.752 -0.063 1.875
O 0.696 -0.020 1.678
H 0.675 -0.724 -1.089
H -1.443 0.295 -0.206
H -1.505 1.760 0.814
H -1.119 -1.084 1.821
H -1.017 0.398 2.824

Changing bonds at start, saddle and product (Å; atoms numbered as listed): O3-C4 1.44, 2.84, 5.41; C6-H10 1.09, 1.23, 2.33; N1-H10 2.99, 1.51, 1.01


CCN1CCP1O → CC[NH+]1CCP1[O-] ([1,3] hydrogen shift)

Reactant (Å):
C -1.319 -1.002 1.644
C -0.618 0.303 1.308
N -0.046 0.276 -0.024
C 1.210 -0.452 -0.264
C 1.626 0.397 -1.479
P 0.407 1.681 -0.910
O -0.721 1.792 -2.080
H -0.627 -1.841 1.586
H -2.134 -1.183 0.946
H -1.723 -0.972 2.655
H -1.328 1.130 1.348
H 0.160 0.508 2.056
H 1.916 -0.337 0.566
H 1.070 -1.519 -0.448
H 2.669 0.700 -1.519
H 1.338 -0.048 -2.429
H -1.022 0.921 -2.366

Transition state (Å), 113 kJ/mol above it:
C -1.373 -1.042 1.433
C -0.701 0.303 1.224
N -0.072 0.387 -0.087
C 1.135 -0.424 -0.374
C 1.752 0.512 -1.423
P 0.550 1.892 -0.959
O -0.670 1.652 -1.923
H -0.648 -1.854 1.382
H -2.133 -1.213 0.672
H -1.850 -1.080 2.410
H -1.430 1.111 1.285
H 0.053 0.476 1.996
H 1.754 -0.484 0.522
H 0.895 -1.435 -0.700
H 2.807 0.724 -1.276
H 1.573 0.201 -2.450
H -0.780 0.629 -1.141

Product (Å), at +23 kJ/mol:
C -1.269 -1.156 1.517
C -0.818 0.249 1.160
N -0.181 0.333 -0.154
C 1.120 -0.344 -0.361
C 1.636 0.499 -1.518
P 0.694 2.043 -0.954
O -0.251 2.445 -2.034
H -0.428 -1.847 1.539
H -1.998 -1.525 0.795
H -1.737 -1.162 2.500
H -1.662 0.939 1.151
H -0.098 0.624 1.886
H 1.707 -0.176 0.541
H 1.034 -1.417 -0.525
H 2.717 0.592 -1.582
H 1.228 0.171 -2.475
H -0.830 0.084 -0.896

Bond lengths, start to saddle to product (Å; atoms in order): O7-H17 0.96, 1.29, 2.68; N3-H17 2.62, 1.29, 1.02